Calculated relative energies of isomers, eV (electronic energies, gas phase; best shapes found; ±0.03 eV)

CO/C=C/C(N)C(=O)O  0.00
COC[C@H]1N[C@@H]1C(=O)O  0.45
COCC/[NH+]=C/C(=O)[O-]  0.86
COC/C=N\C=C(O)O  0.90
CO/C=C\NC=C(O)O  1.20
COCC1NC1=C(O)O  2.15